Computed reactions, easiest found (electronic energies, gas phase; products apart; closed-shell steps only; machine-learned potential)

Start: C=C(S)C(N)(N)C(=C)CO
- C=C(CO)C(=N)N.C=CS: barrier 261 ± 9 kJ/mol, ΔE 28 ± 3 kJ/mol
- C=C1COCC(S)C1(N)N: barrier 278 ± 3 kJ/mol, ΔE -57 ± 3 kJ/mol
- C#CS.CC(CO)=C(N)N: barrier 299 ± 3 kJ/mol, ΔE 135 ± 3 kJ/mol

---

Start: CP1CC(N)COC1=O
- CP1CC(CO)NC1=O: barrier 200 ± 3 kJ/mol, ΔE -32 ± 3 kJ/mol
- CP1C[C@@H]2CO[C@@]1(O)N2: barrier 250 ± 3 kJ/mol, ΔE 38 ± 3 kJ/mol
- CPCC1COC(=O)N1: barrier 255 ± 3 kJ/mol, ΔE -36 ± 3 kJ/mol
- CP(C=O)CC(N)C=O: barrier 281 ± 3 kJ/mol, ΔE 80 ± 3 kJ/mol
- CP1CC=COC1=O.N: barrier 290 ± 3 kJ/mol, ΔE 50 ± 3 kJ/mol
- C=C(N)CP(C)C(=O)O: barrier 295 ± 3 kJ/mol, ΔE -12 ± 3 kJ/mol
- COC(=O)P(C)CC=N: barrier 388 ± 3 kJ/mol, ΔE 41 ± 3 kJ/mol
- CP(C)C(=O)OCC=N: barrier 414 ± 3 kJ/mol, ΔE 37 ± 3 kJ/mol

---

Start: CC(C)N(N)C1CC1=O
- C=CN(N)C(C)C.[C-]#[O+]: barrier 139 ± 9 kJ/mol, ΔE -104 ± 3 kJ/mol
- CC(C)N1NC(=O)C1C: barrier 223 ± 3 kJ/mol, ΔE -167 ± 3 kJ/mol
- CC(C)/N=C1/CC1=O.N: barrier 252 ± 3 kJ/mol, ΔE -4 ± 3 kJ/mol
- CC(=C=O)N(N)C(C)C: barrier 294 ± 3 kJ/mol, ΔE -67 ± 3 kJ/mol
- C=CC.NNC1CC1=O: barrier 322 ± 3 kJ/mol, ΔE 96 ± 3 kJ/mol

---

Start: C=CCC(C)C(C)(C)N
- C=CC.C=CC(C)(C)N: barrier 260 ± 3 kJ/mol, ΔE 95 ± 3 kJ/mol
- CC1CCCNC1(C)C: barrier 262 ± 3 kJ/mol, ΔE -65 ± 3 kJ/mol
- C=CCC(C)C(=C)C.N: barrier 305 ± 3 kJ/mol, ΔE 64 ± 3 kJ/mol

---

Start: OCC1=NNC1Cl
- N=N/C(=C/Cl)CO: barrier 116 ± 2 kJ/mol, ΔE -33 ± 2 kJ/mol
- N#CCO.N=CCl: barrier 167 ± 9 kJ/mol, ΔE -103 ± 2 kJ/mol
- Cl[C@@H]1NN[C@]12CO2: barrier 243 ± 2 kJ/mol, ΔE 63 ± 2 kJ/mol
- Cl.OCC1=NN=C1: barrier 246 ± 2 kJ/mol, ΔE 163 ± 2 kJ/mol
- OCC1=[NH+][N-]C1Cl: barrier 294 ± 2 kJ/mol, ΔE 119 ± 2 kJ/mol

---

Start: CCC(C)(COC)C(F)F
- C=O.CCC(C)(C)C(F)F: barrier 379 ± 9 kJ/mol, ΔE 39 ± 3 kJ/mol
- C=C(COC)C(F)F.CC: barrier 490 ± 3 kJ/mol, ΔE 113 ± 3 kJ/mol

---

Start: COP(C)C/N=C(\Cl)N(C)C
- C=NC(Cl)N(C)C.C=POC: barrier 223 ± 3 kJ/mol, ΔE 163 ± 3 kJ/mol
- C/P=C/N=C(\Cl)N(C)C.CO: barrier 249 ± 3 kJ/mol, ΔE 133 ± 3 kJ/mol
- C/N=C(\Cl)N(C)CP(C)OC: barrier 318 ± 3 kJ/mol, ΔE 3 ± 3 kJ/mol
- C=O.CPC/N=C(\Cl)N(C)C: barrier 345 ± 3 kJ/mol, ΔE 135 ± 3 kJ/mol
- CN=C=NCP(C)(C)(Cl)OC: barrier 352 ± 3 kJ/mol, ΔE -9 ± 3 kJ/mol

---

Start: CCN(C=C(C)C)CC
- C=C.CC/N=C/C(C)C: barrier 228 ± 3 kJ/mol, ΔE 65 ± 3 kJ/mol
- CCN([C]C(C)C)CC: barrier 284 ± 3 kJ/mol, ΔE 129 ± 3 kJ/mol

---

Start: C[C@@]12CCC[C@]1(N)O2
- CC1(O)CCCC1=N: barrier 131 ± 2 kJ/mol, ΔE -39 ± 2 kJ/mol
- CC(=O)C1(N)CCC1: barrier 185 ± 2 kJ/mol, ΔE 26 ± 2 kJ/mol
- CC1(O)CCC=C1N: barrier 197 ± 2 kJ/mol, ΔE -30 ± 2 kJ/mol
- C=C1CCCC1(N)O: barrier 242 ± 2 kJ/mol, ΔE -15 ± 2 kJ/mol
- CC1=CCCC1(N)O: barrier 255 ± 2 kJ/mol, ΔE -30 ± 2 kJ/mol
- C[C@@]1(O)[C@@H]2CC[C@@]21N: barrier 312 ± 2 kJ/mol, ΔE 115 ± 2 kJ/mol
- CCCC1(C)OC1=N: barrier 427 ± 2 kJ/mol, ΔE 78 ± 2 kJ/mol

---

Start: C[C@H](C[C@@H](C)F)[C@@](C)(N)O
- CC(=O)[C@H](C)C[C@@H](C)F.N: barrier 171 ± 3 kJ/mol, ΔE 27 ± 3 kJ/mol
- C=C(N)[C@H](C)C[C@@H](C)F.O: barrier 223 ± 3 kJ/mol, ΔE 56 ± 3 kJ/mol
- CC(=N)[C@H](C)C[C@@H](C)F.O: barrier 225 ± 3 kJ/mol, ΔE 37 ± 3 kJ/mol
- C/C(O)=C(/C)CC(C)F.N: barrier 311 ± 3 kJ/mol, ΔE 69 ± 3 kJ/mol
- C.C[C@H](C[C@@H](C)F)C(N)=O: barrier 320 ± 3 kJ/mol, ΔE -21 ± 3 kJ/mol
- CC(N)=O.CCCC(C)F: barrier 325 ± 3 kJ/mol, ΔE -13 ± 3 kJ/mol
- C=C(O)[C@H](C)C[C@@H](C)F.N: barrier 329 ± 3 kJ/mol, ΔE 75 ± 3 kJ/mol
- CC(=N)O.CCCC(C)F: barrier 395 ± 3 kJ/mol, ΔE 31 ± 3 kJ/mol

---

Start: CCO/N=C(/C)N=O
- C=C.CC(N=O)N=O: barrier 258 ± 9 kJ/mol, ΔE 153 ± 9 kJ/mol

---

Start: C[C@@H]1N(O)[C@@]1(P)OC(=O)Cl
- CC(C(=O)P)N(O)C(=O)Cl: barrier 153 ± 3 kJ/mol, ΔE -99 ± 3 kJ/mol
- CC(NO)C(=P)OC(=O)Cl: barrier 188 ± 3 kJ/mol, ΔE -42 ± 3 kJ/mol
- C[C@@H]1N2O[C@@](O)(Cl)O[C@@]12P: barrier 204 ± 3 kJ/mol, ΔE 33 ± 3 kJ/mol
- CC1=C(P)N1O.O=C(O)Cl: barrier 231 ± 3 kJ/mol, ΔE 135 ± 3 kJ/mol